Easiest reactions found, calculated (gas phase, no zero-point energy; reactants and products apart; closed-shell steps only; machine-learned potential)

Reactions of CC(=N)[SiH3].PC1OCO1
  CC([SiH3])NPC1OCO1   barrier 50.1 ± 0.6 kcal/mol   energy change -24.6 ± 0.6 kcal/mol  (addition)

---

Reactions of O=C1OCC[SiH2]C1N=S
  O=C1/C=N/S[SiH2]CCO1   barrier 26.6 ± 2.1 kcal/mol   energy change -14.2 ± 2.1 kcal/mol  ([1,3] shift of a group)
  O=C1OCC[SiH2]/C1=N\S   barrier 45.6 ± 2.1 kcal/mol   energy change -12.6 ± 2.1 kcal/mol  ([1,3] hydrogen shift)
  OC12OCC[SiH2]C1=NS2   barrier 53.1 ± 2.1 kcal/mol   energy change 7.2 ± 2.1 kcal/mol
  OC1=C(N=S)[SiH2]CCO1   barrier 53.9 ± 2.1 kcal/mol   energy change -5.8 ± 2.1 kcal/mol  ([1,3] hydrogen shift)
  O=COCC[SiH2]C#[N+][S-]   barrier 55.2 ± 2.1 kcal/mol   energy change -14.4 ± 2.1 kcal/mol

---

Reactions of COCCC(C)=C=CCN
  C#CC(C)CCOC.C=N   barrier 53.4 ± 0.7 kcal/mol   energy change 24.1 ± 0.7 kcal/mol
  C=COC.CC#CCCN   barrier 56.7 ± 0.7 kcal/mol   energy change 18.6 ± 0.7 kcal/mol
  COC[C@@H]1/C(=C/CN)[C@@H]1C   barrier 82.7 ± 0.7 kcal/mol   energy change 6.4 ± 0.7 kcal/mol
  C.CC(=C=CCN)CC=O   barrier 89.0 ± 2.1 kcal/mol   energy change -1.0 ± 0.7 kcal/mol  (loss of methane)

---

Reactions of CC(=O)N1CCNNC1
  C=NNCC/N=C(/C)O   barrier 49.1 ± 0.6 kcal/mol   energy change 17.6 ± 0.6 kcal/mol
  C=C(O)N1CCNNC1   barrier 68.1 ± 0.6 kcal/mol   energy change 24.5 ± 0.6 kcal/mol  ([1,3] hydrogen shift)
  CC(=O)N1C[CH-]N[NH2+]C1   barrier 75.1 ± 0.6 kcal/mol   energy change 70.8 ± 0.6 kcal/mol  (hydrogen shift)

---

Reactions of OCCC(=S)[C@@H]1C=CC[C@H]1Br
  OCC[C@]1(S)[C@H]2[C@H](Br)C=C[C@H]21   barrier 36.5 ± 0.8 kcal/mol   energy change 9.9 ± 0.8 kcal/mol
  C=C(S)[C@@H]1C=CC[C@H]1Br.C=O   barrier 39.0 ± 0.8 kcal/mol   energy change 23.0 ± 0.8 kcal/mol  (loss of formaldehyde)
  Br.OCCC(=S)C1C=CC=C1   barrier 52.7 ± 0.8 kcal/mol   energy change 16.4 ± 0.8 kcal/mol  (loss of hydrogen bromide)
  C=CC(=S)[C@@H]1C=CC[C@H]1Br.O   barrier 61.1 ± 0.8 kcal/mol   energy change 11.3 ± 0.8 kcal/mol  (loss of water)
  C=O.CC(=S)[C@@H]1C=CC[C@H]1Br   barrier 90.6 ± 0.8 kcal/mol   energy change 18.4 ± 0.8 kcal/mol  (loss of formaldehyde)

---

Reactions of CC1(F)SCCC1=S
  C=C1SCCC1=S.F   barrier 49.5 ± 0.6 kcal/mol   energy change 10.3 ± 0.6 kcal/mol  (loss of hydrogen fluoride)
  CC1=[S+]CC=C1[S-].F   barrier 52.8 ± 0.6 kcal/mol   energy change 28.3 ± 0.6 kcal/mol  (loss of hydrogen fluoride)
  CC1(F)[SH+]CC=C1[S-]   barrier 60.5 ± 0.6 kcal/mol   energy change 50.0 ± 0.6 kcal/mol  (hydrogen shift)
  CC1(F)SCC=C1S   barrier 61.2 ± 0.6 kcal/mol   energy change -0.5 ± 0.6 kcal/mol  ([1,3] hydrogen shift)
  CC(=S)C(=S)CCF   barrier 78.7 ± 0.6 kcal/mol   energy change 16.7 ± 0.6 kcal/mol

---

Reactions of C=C(C)C(=C)C(=C)C(C)Cl
  C=C(C)C1=C(C(C)Cl)CC1   barrier 43.0 ± 0.7 kcal/mol   energy change 2.4 ± 0.7 kcal/mol  (ring closure (ring of 4))
  C=C(C1=C(C)CC1)C(C)Cl   barrier 49.0 ± 0.7 kcal/mol   energy change 3.8 ± 0.7 kcal/mol  (ring closure (ring of 4))

---

Reactions of CB(O)CC(F)OC(C)(C)C
  C=COC(C)(C)C.CB(O)F   barrier 23.5 ± 0.8 kcal/mol   energy change -10.8 ± 0.8 kcal/mol
  CB(O)/C=C\OC(C)(C)C.F   barrier 50.8 ± 0.8 kcal/mol   energy change 15.3 ± 0.8 kcal/mol  (loss of hydrogen fluoride)
  CB(O)CC(=O)F.CC(C)C   barrier 91.5 ± 2.1 kcal/mol   energy change -3.8 ± 0.8 kcal/mol

---

Reactions of BN1O[C@@H]2S[C@@H]2[C@@]1(F)CN
  BN1OC(S)=CC1(F)CN   barrier 58.3 ± 2.1 kcal/mol   energy change -3.6 ± 0.7 kcal/mol

---

Reactions of C=CC=C=CN=C=NC
  C/C=C\C#CN=C=NC   barrier 48.8 ± 0.6 kcal/mol   energy change 0.4 ± 0.6 kcal/mol  ([1,5] hydrogen shift)
  C=C/C=C/C1N=C1N=C   barrier 60.4 ± 0.7 kcal/mol   energy change 8.0 ± 0.6 kcal/mol
  C#C/C=C\CN=C=NC   barrier 61.7 ± 0.6 kcal/mol   energy change 1.9 ± 0.6 kcal/mol  ([1,5] shift of a group)
  C=CC1=CC=N/C1=N/C   barrier 68.0 ± 0.6 kcal/mol   energy change -28.4 ± 0.6 kcal/mol

---

Reactions of N=C1OC(Cl)=C2CC(=O)C2O1
  N=C=O.O=C1C=C(C(=O)Cl)C1   barrier 30.0 ± 0.8 kcal/mol   energy change -21.7 ± 0.8 kcal/mol  (retro-[4+2] cycloaddition)
  N#CO/C(Cl)=C1/CC(=O)C1O   barrier 66.1 ± 0.8 kcal/mol   energy change 13.1 ± 0.8 kcal/mol
  N=C1O[C@@H]2/C(=C\C=O)[C@]2(Cl)O1   barrier 76.9 ± 2.1 kcal/mol   energy change 15.6 ± 0.8 kcal/mol

---

Reactions of COC/C=C(/N)NO
  C=C/C(N)=N/O.CO   barrier 31.2 ± 0.6 kcal/mol   energy change -3.9 ± 0.6 kcal/mol  (loss of methanol)